Addition: 25 computed examples (gas phase, no zero-point energy; relative to separate molecules; closed-shell steps only)

reaction energy, barrier in kcal/mol
- BC.O=C1C=CC(=O)O1 → CBC1CC(=O)OC1=O: -35 ± 1, 0 ± 1
- CC(=O)O.O=C1C=C(CF)C(=O)O1 → CC(=O)OC1(O)C=C(CF)C(=O)O1: -2 ± 1, 14 ± 1
- C=CC1=CC(=O)OC1=O.O=CO → C=CC1=CC(O)(OC=O)OC1=O: 0 ± 1, 16 ± 1
- O=C1PCC1Cl.SC1=NCCS1 → SC1(OC2=C(Cl)CP2)NCCS1: 4 ± 1, 23 ± 1
- C=CC(=C)C.O=C1C=C([SiH3])C(=O)O1 → C=CC(=C)CC1([SiH3])CC(=O)OC1=O: -18 ± 1, 28 ± 1
- CC(C)/C=C/P.N=C(Br)CO → CC(C)[C@H](C=P)[C@@](N)(Br)CO: -18 ± 1, 28 ± 1
- C#CC(N)C=O.O=C1OO1 → C#CC(C=O)NC1(O)OO1: -11 ± 1, 29 ± 1
- CC(=O)C1=CC(=O)OC1=O.NN → CC(=O)C1=CC(O)(NN)OC1=O: -9 ± 1, 31 ± 1
- CN(C)C1=CC(=O)OC1=O.F → CN(C)C1(F)CC(=O)OC1=O: -2 ± 1, 33 ± 1
- CC(=O)CC1=CC(=O)OC1=O.Nc1ccccc1 → CC(=O)CC1=C[C@](O)([C@H]2C=CC=CC2=N)OC1=O: 18 ± 1, 34 ± 1
- N.O=CC1=CC(=O)OC1=O → NC1(O)C=C(C=O)C(=O)O1: -5 ± 1, 37 ± 1
- CC(C)(C)C1=CC(=O)OC1=O.F → CC(C)(C)C1=CC(O)(F)OC1=O: -2 ± 1, 38 ± 1
- O.O=C1C=CC(=O)O1 → O=C1C=CC(O)(O)O1: -3 ± 1, 41 ± 1
- Cl.O=C(O)CC1=CC(=O)OC1=O → O=C(O)CC1(Cl)CC(=O)OC1=O: -13 ± 1, 47 ± 1
- C=CC1=CC(=O)OC1=O.CS → CSCCC1=CC(=O)OC1=O: -21 ± 1, 50 ± 1
- Nc1ccc(C2=CC(=O)OC2=O)cc1.P → Nc1ccc(C2=CC(=O)OC2(O)P)cc1: -3 ± 1, 50 ± 1
- C=P.CC(C)(C)C1=CC(=O)OC1=O → C=POC1OC(=O)C=C1C(C)(C)C: -16 ± 1, 51 ± 1
- CC(=O)CC1=CC(=O)OC1=O.[SiH4] → CC(=O)CC1([SiH3])CC(=O)OC1=O: -28 ± 1, 52 ± 1
- C=COC.O=C1C=C(CCl)C(=O)O1 → COC(C)C1=C(CCl)C(=O)OC1=O: -26 ± 1, 54 ± 2
- CBC.COCC1=CC(=O)OC1=O → COCC1C=C(OB(C)C)OC1=O: -40 ± 1, 56 ± 1
- CN.O=C1C=C(Br)C(=O)O1 → CNC1C(=O)OC(O)=C1Br: 1 ± 1, 59 ± 1
- BO.O=C1C=CC(=O)O1 → O=C1CC=C(OBO)O1: -41 ± 1, 60 ± 1
- O=C1C=C(F)C(=O)O1.c1ccoc1 → O=C1CC(F)(c2ccoc2)C(=O)O1: -24 ± 1, 60 ± 1
- CC1=CC(=O)OC1=O.CCO → CCOC1C(=O)OC(O)=C1C: 11 ± 1, 81 ± 1
- C/C(=C/F)CCl.CSCCl → CS[C@H](Cl)[C@H](F)[C@H](C)CCl: -25 ± 1, 88 ± 1